Computed reactant, transition state and product (gas phase, electronic energies; ±0.7 kcal/mol)

C=C[O-].NCC1=CC(=O)C=CC1=O → C=CO.N/C=C1/C=C([O-])C=CC1=O (hydrogen transfer between molecules)

Reactant (Å):
O 1.649 -1.616 -1.088
C 1.578 -0.472 -0.669
C 2.413 0.580 -1.295
C 2.408 1.838 -0.844
C 1.557 2.221 0.303
O 1.598 3.363 0.746
C 0.695 1.189 0.885
C 0.685 -0.088 0.457
C -0.233 -1.122 1.022
N 0.511 -2.310 1.487
H 3.027 0.255 -2.125
H 3.018 2.623 -1.273
H 0.044 1.511 1.686
H -1.003 -1.354 0.266
H -0.741 -0.680 1.878
H 0.853 -2.791 0.665
H -0.168 -2.938 1.902
C -3.025 0.642 -0.106
C -2.797 -0.287 -1.093
O -2.515 -1.527 -0.985
H -3.255 1.664 -0.376
H -3.033 0.362 0.942
H -2.854 0.129 -2.123

Transition state (Å), 6.2 kcal/mol above it:
O 1.865 -1.782 -0.797
C 1.689 -0.607 -0.489
C 2.429 0.438 -1.223
C 2.402 1.716 -0.826
C 1.620 2.139 0.362
O 1.694 3.318 0.734
C 0.826 1.139 1.012
C 0.774 -0.177 0.609
C -0.240 -1.084 1.079
N 0.064 -2.498 1.263
H 3.011 0.094 -2.069
H 2.955 2.495 -1.333
H 0.216 1.472 1.843
H -1.094 -1.029 0.127
H -0.762 -0.679 1.948
H 0.689 -2.783 0.520
H -0.798 -3.012 1.114
C -2.985 0.835 -0.119
C -2.687 -0.111 -1.041
O -1.966 -1.193 -0.894
H -3.573 1.693 -0.409
H -2.626 0.771 0.900
H -3.088 0.038 -2.052

Product (Å), at -23.3 kcal/mol:
O 1.962 -2.622 -0.378
C 1.674 -1.416 -0.167
C 2.387 -0.352 -0.845
C 2.114 0.953 -0.600
C 1.093 1.433 0.345
O 0.952 2.684 0.514
C 0.346 0.419 0.952
C 0.611 -0.986 0.740
C -0.176 -1.942 1.336
N 0.032 -3.287 1.256
H 3.155 -0.655 -1.545
H 2.670 1.733 -1.110
H -0.400 0.698 1.690
H -1.157 0.505 -0.464
H -1.018 -1.627 1.941
H 0.731 -3.543 0.559
H -0.755 -3.888 1.416
C -2.044 2.815 -0.682
C -2.556 1.653 -1.090
O -1.996 0.426 -0.965
H -2.622 3.711 -0.859
H -1.072 2.895 -0.200
H -3.519 1.591 -1.585

Changing bonds at start, saddle and product (Å; atoms numbered as listed): C9-H14 1.10, 1.28, 3.19; H14-O20 1.97, 1.35, 0.98


CSC(NC#N)C(=O)O → CSC1NC(=N)OC1=O

Reactant (Å):
N 1.039 -0.159 -0.467
C -0.221 0.370 0.083
C -0.361 1.885 -0.134
O -1.273 2.374 -0.731
O 0.619 2.644 0.386
C 2.152 0.142 0.213
N 3.049 0.423 0.898
S -1.631 -0.441 -0.668
C -1.311 -2.103 -0.047
H 1.110 -0.104 -1.474
H -0.196 0.166 1.156
H 1.314 2.123 0.808
H -1.325 -2.117 1.041
H -2.120 -2.726 -0.419
H -0.363 -2.486 -0.414

Transition state (Å), 42.2 kcal/mol above it:
N 1.126 -0.217 -0.282
C -0.239 0.270 0.211
C -0.294 1.859 0.299
O -1.379 2.274 0.658
O 0.783 2.471 0.023
C 2.110 0.448 0.188
N 2.850 1.185 0.759
S -1.479 -0.368 -0.890
C -1.493 -2.093 -0.366
H 1.154 -0.463 -1.264
H -0.368 -0.132 1.214
H 2.260 2.095 0.508
H -1.813 -2.168 0.671
H -2.216 -2.603 -0.999
H -0.520 -2.565 -0.494

Product (Å), at -14.4 kcal/mol:
N 0.990 -0.024 0.432
C -0.433 0.144 0.556
C -0.535 1.654 0.713
O -1.474 2.309 1.026
O 0.687 2.191 0.402
C 1.587 1.176 0.112
N 2.749 1.334 -0.333
S -1.436 -0.336 -0.881
C -1.295 -2.124 -0.700
H 1.371 -0.833 -0.027
H -0.837 -0.349 1.438
H 2.962 2.317 -0.454
H -1.708 -2.446 0.252
H -1.880 -2.558 -1.507
H -0.266 -2.462 -0.799

Changing bonds at start, saddle and product (Å; atoms numbered as listed): O5-H12 0.97, 1.60, 2.43; O5-C6 2.94, 2.42, 1.39; N7-H12 2.43, 1.11, 1.01


NC1=CC(=O)C=CC1=O.[F-] → NC1=CC(=O)C(F)C=C1[O-] (addition)

Reactant (Å):
O -1.771 -1.647 -0.570
C -0.836 -0.880 -0.360
C 0.562 -1.226 -0.582
C 1.582 -0.399 -0.275
C 1.270 0.935 0.302
O 2.155 1.724 0.612
C -0.135 1.320 0.504
C -1.141 0.484 0.182
N -2.487 0.760 0.272
H 0.760 -2.208 -0.992
H 2.646 -0.774 -0.469
H -0.313 2.309 0.908
H -3.054 -0.073 0.220
H -2.761 1.428 0.969
F 3.806 -1.671 -0.876

Transition state (Å), 5.6 kcal/mol above it:
O -1.740 -1.593 -0.829
C -0.790 -0.859 -0.564
C 0.594 -1.212 -0.814
C 1.609 -0.400 -0.461
C 1.324 0.952 0.087
O 2.209 1.787 0.214
C -0.064 1.292 0.413
C -1.073 0.461 0.092
N -2.416 0.719 0.262
H 0.774 -2.198 -1.213
H 2.647 -0.707 -0.495
H -0.235 2.262 0.864
H -2.976 -0.117 0.176
H -2.656 1.321 1.028
F 3.076 -1.624 1.085

Product (Å), at -12.5 kcal/mol:
O -1.782 -1.611 -0.807
C -0.727 -0.965 -0.515
C 0.586 -1.311 -0.729
C 1.705 -0.507 -0.235
C 1.394 0.927 0.207
O 2.324 1.723 0.325
C 0.029 1.254 0.490
C -0.964 0.385 0.145
N -2.283 0.624 0.295
H 0.803 -2.265 -1.192
H 2.548 -0.460 -0.927
H -0.184 2.235 0.900
H -2.841 -0.186 0.040
H -2.616 1.347 0.899
F 2.294 -1.107 0.947

Changing bonds at start, saddle and product (Å; atoms numbered as listed): C4-F15 2.63, 2.46, 1.45